Computed activation energies (electronic energies, gas phase; relative to separate molecules; closed-shell steps only; from a machine-learned potential)

reactant: CC/C(SCO)=C(\N)O
product: CC/C(SCO)=C(\[NH3+])[O-]
barrier: 148 ± 3 kJ/mol

reactant: CC/C(SCO)=C(\N)O
product: CCC(SCO)C(N)=O
barrier: 178 ± 3 kJ/mol

reactant: CC/C(SCO)=C(\N)O
product: C=O.CCC(=S)C(N)O
barrier: 194 ± 3 kJ/mol

reactant: CC/C(SCO)=C(\N)O
product: CC/C(SCO)=C(\[NH-])[OH2+]
barrier: 230 ± 3 kJ/mol

reactant: CC/C(SCO)=C(\N)O
product: C/C=C(/SCO)C(=N)O.[H][H]
barrier: 270 ± 3 kJ/mol

* * *

reactant: CC(CCBr)NS
product: Br.C=CC(C)NS
barrier: 235 ± 2 kJ/mol

reactant: CC(CCBr)NS
product: CC(=N)CCBr.S
barrier: 323 ± 2 kJ/mol

reactant: CC(CCBr)NS
product: C/C=N/S.CCBr
barrier: 422 ± 2 kJ/mol

* * *

reactant: C=C1C[C@@H](N)CN[C@@]1(C)N
product: C=C(C)C(C)(N)NCC=N
barrier: 212 ± 3 kJ/mol

reactant: C=C1C[C@@H](N)CN[C@@]1(C)N
product: C=C(CC(N)CN)C(C)=N
barrier: 251 ± 3 kJ/mol

reactant: C=C1C[C@@H](N)CN[C@@]1(C)N
product: C=C1C=CCNC1(C)N.N
barrier: 279 ± 3 kJ/mol

* * *

reactant: OC12CC1=N2
product: [C-]#[N+]C(=C)O
barrier: 4 ± 1 kJ/mol

reactant: OC12CC1=N2
product: C=[C-][N+]#CO
barrier: 122 ± 1 kJ/mol

* * *

reactant: C=[N+]=C=C(C)[O-].CCCBNC
product: CCCB(NC)/C(=N\C)C(C)=O
barrier: 34 ± 4 kJ/mol

* * *

reactant: C=C=CC(=O)SCC
product: C=CC=C=O.CC=S
barrier: 198 ± 3 kJ/mol

reactant: C=C=CC(=O)SCC
product: C#C/C=C(\O)SCC
barrier: 202 ± 3 kJ/mol

reactant: C=C=CC(=O)SCC
product: C=C.C=C=CC(O)=S
barrier: 234 ± 2 kJ/mol

reactant: C=C=CC(=O)SCC
product: C=C=CC(=S)OCC
barrier: 262 ± 2 kJ/mol

reactant: C=C=CC(=O)SCC
product: C=C=C=C(O)SCC
barrier: 271 ± 2 kJ/mol